Loss of hydrogen chloride: 10 computed examples (gas phase, no zero-point energy; products apart; closed-shell steps only; ±0.6 kcal/mol)

reaction energy in kcal/mol
C/C(Br)=C/NC(C)Cl | C/C=N/C=C(/C)Br.Cl | 18
N=C=C(O)[C@H](Br)[C@H](N)Cl | Cl.N=C=C(O)C(Br)C=N | 19
C[C@H]([SiH3])[C@H](O)Cl | C/C([SiH3])=C\O.Cl | 15
C=C[C@H]1N[C@@]1(C)Cl | C=CC1N=C1C.Cl | 21
C[C@]1(Cl)O[C@H](S)CC1=O | C=C1OC(S)CC1=O.Cl | 19
O=C1O[C@]1(F)[C@@H](S)Cl | Cl.O=C1OC1(F)C=S | 17
C=CC(P)(Cl)CO | C=CC(P)C=O.Cl | 6
CC1=NC[C@H]2OCS[C@@]12Cl | CC1=C2SCOC2C=N1.Cl | 27
C/N=C1/CC(SCCCl)=NS1 | C=CSC1=NS/C(=N\C)C1.Cl | 20
CO[C@H]1[C@@H](Cl)CN(N)CP1Cl | COC1C=CN(N)CP1Cl.Cl | 17